[1,2] shift of a group: 12 computed examples (gas phase, electronic energies; closed-shell steps only; ±0.6 kcal/mol)

(reaction energy; kcal/mol)
- CCCC(N)P(C)C → CCCC=P(C)(C)N: 12.4
- O=C1C=CC([O-])(F)C=C1C(F)F → O=C1C=CC([O-])=C(C(F)F)C1F: -3.8
- CC[C@@](C)(SS)[C@@H](Cl)CO → CC[C-](C(Cl)CO)[S+](C)S: 43.1
- SC1=CCOC(Br)=C1 → SC1=CCO[C]C1Br: 45.1
- CC1(SNS)CCO1 → C[C-]1OCC[S+]1NS: 27.8
- B[C@@H](N)[C@](C)(Cl)C=N → CC(Cl)([BH2-]C=[NH2+])C=N: -7.5
- NCC1CCPOO1 → NCC1CC[PH](=O)O1: -93.2
- C/N=C(\C)N(N)C(C)C → C/N=C(\C)[N-][NH2+]C(C)C: 12.6
- O=C1C=CC([O-])(F)C=C1C(F)F → O=C1C=C(C(F)F)C([O-])=CC1F: 2.9
- C[N+](=O)/C=C/[O-] → CO/N=C\C=O: 2.3
- COC1(C)OSC1=N → COC1(C)[C]NSO1: 31.5
- C=C1OCCOS1 → [C]1COCCOS1: 25.3